Calculated reactions, lowest barriers found (electronic energies, gas phase; reactants and products apart; closed-shell steps only; machine-learned potential)

reaction, barrier, reaction energy (kcal/mol)
CC[C@]1(NCS)C=N[C@H]1Cl -> CC[C@]1([NH2+]C[S-])C=N[C@H]1Cl | 35.0 ± 0.7 | 20.6 ± 0.7
CC[C@]1(NCS)C=N[C@H]1Cl -> C=N[C@@]1(CC)C=N[C@H]1Cl.S | 43.0 ± 0.7 | 16.6 ± 0.7
CC[C@]1(NCS)C=N[C@H]1Cl -> C#N.CC/C(=C/Cl)NCS | 54.4 ± 2.1 | -5.5 ± 0.7
CC[C@]1(NCS)C=N[C@H]1Cl -> [C-]#[N+][C@@H](Cl)[C@@H](CC)NCS | 71.2 ± 0.7 | -3.3 ± 0.7
N#CC[C@H]1O[C@@H]1CF -> N#CCC(=O)CCF | 64.0 ± 2.1 | -24.4 ± 0.6
CP1CC1C#N -> C=PCC=C=N | 50.3 ± 0.5 | 33.9 ± 0.4
CP1CC1C#N -> C=PCCC#N | 65.6 ± 2.0 | 7.4 ± 0.4
CP1CC1C#N -> C/P=C(/C)C#N | 70.1 ± 2.0 | -0.2 ± 0.4
FC(F)(F)OC1CO1.NN -> NNC(CO)OC(F)(F)F | 45.0 ± 0.7 | -33.5 ± 0.7
C=CC(=C)OC.C=CCC1CO1 -> C=C(OC)[C@H](C)C/C=C\[C@@H]1CO1 | 37.4 ± 0.5 | -23.3 ± 0.5
C=CC(=C)OC.C=CCC1CO1 -> C=C=C(CCCCC1CO1)OC | 45.3 ± 0.5 | -7.2 ± 0.5
CO[C@H](C)[C@@H]1P(Cl)[C@]1(C)F -> C/C=C/C(C)(F)P(Cl)OC | 45.4 ± 0.7 | -20.8 ± 0.7
CO[C@H](C)[C@@H]1P(Cl)[C@]1(C)F -> COC(C)P(Cl)/C=C(/C)F | 66.9 ± 2.1 | -3.2 ± 0.7
CO[C@H](C)[C@@H]1P(Cl)[C@]1(C)F -> CO[C@H](C)/C(=P\Cl)[C@H](C)F | 68.0 ± 0.7 | -0.5 ± 0.7
CO[C@H](C)[C@@H]1P(Cl)[C@]1(C)F -> C=C[C@@H]1P(Cl)[C@]1(C)F.CO | 69.0 ± 0.7 | 18.2 ± 0.7
CO[C@H](C)[C@@H]1P(Cl)[C@]1(C)F -> C=C(F)P(Cl)CC(C)OC | 71.0 ± 0.8 | -0.7 ± 0.7